Isomers by computed energy, kJ/mol (gas phase, electronic energies; best shapes found; ±2 kJ/mol)

Cc1n[nH]n(N)c1=O < NN1NN=CCC1=O < NN1N=NCC=C1O < NN1NN2CC2C1=O < N=NC(=O)C1CN1N
0, 45, 86, 147, 171

C/N=C\C1CP1 < C/C=C\N=C/P < C=N/C=C\CP < C=C/C=N\CP < C=CCN1CP1 < PCN1C=CC1
0, 7, 9, 26, 40, 101

C=NC(CC)CO < CNC(C)/C=C/O < C=CC(CO)NC < C[C@@H]1[C@H](CO)N1C < C/C=[N+](\C)[CH-]CO
0, 15, 30, 54, 159

CS/N=C(/C)CP(C)C=O < CPC/C(C)=N\SCC=O < C=C(CPC)NSCC=O
0, 4, 42